Isomers by computed energy, kJ/mol (electronic energies, gas phase; best shapes found)

NCC1=CNCB1  0
C[B-]1=C(C=N)C[NH2+]1  47 ± 2
NCC1BC=NC1  58 ± 2
C/B=C(\C=N)CN  123 ± 2
B/C(=C\N=C)CN  146 ± 2
B1CN[C@@H]2NC[C@@H]12  203 ± 2

CC(C)C1CS1  0
CC(C)CC=S  13 ± 2
C=C(C)CCS  15 ± 2
CC(C)/C=C/S  17 ± 2
C[C@H]1C[C@@H](S)C1  32 ± 2

N#Cc1ccc(CS(=O)[O-])cc1  0
N#Cc1ccc([CH-]S(=O)O)cc1  86 ± 4
N#CC1=CC/C(=C\S(=O)[O-])C=C1  149 ± 4
N#Cc1[c-]cc(CS(=O)O)cc1  218 ± 4

CSC(C)C=O  0
COC1(C)CS1  62 ± 2
CO[C@@H]1S[C@@H]1C  64 ± 2
COCC(C)=S  75 ± 2
CO/C=C(\C)S  83 ± 2
C=C(S)COC  85 ± 2
C=C(C)SOC  111 ± 2

FC(F)CC(=S)C(F)F  0
FC(F)/C=C(\S)C(F)F  6 ± 3
FC(F)=C(S)CC(F)F  18 ± 3
FC(F)/C=C(/S)C(F)F  18 ± 3

C/C(F)=C/CCC#N  0
C=C(F)CCCC#N  5 ± 2
C=C(F)C(C#N)CC  22 ± 2
C=C(F)C1CCC1=N  102 ± 2